Computed reactions, easiest found (gas phase, electronic energies; relative to separate molecules; products apart, ions in contact; ±0.7 kcal/mol)

{"reactant": "C=C1C=CC(Cl)(/N=C\\N)O1", "reactions_kcal_mol": [{"product": "C=C1C=C/C(=N/C=[NH2+])O1.[Cl-]", "reaction_energy": 2.3, "barrier": 4.1, "type": "dissociation"}, {"product": "C=C1C[C@@H]2NC=N[C@]2(Cl)O1", "reaction_energy": -6.4, "barrier": 76.7}]}

{"reactant": "OC1(Br)CCNC(=S)C1", "reactions_kcal_mol": [{"product": "Br.O=C1CCNC(=S)C1", "reaction_energy": 12.5, "barrier": 31.8, "type": "loss of hydrogen bromide"}, {"product": "Br.OC1=CC(=S)NCC1", "reaction_energy": 16.7, "barrier": 33.3, "type": "loss of hydrogen bromide"}, {"product": "OC1(Br)CCN=C(S)C1", "reaction_energy": 10.0, "barrier": 36.4, "type": "[1,3] hydrogen shift"}, {"product": "Br.OC1=CCNC(=S)C1", "reaction_energy": 20.0, "barrier": 40.5, "type": "loss of hydrogen bromide"}, {"product": "OC1(Br)C=C(S)NCC1", "reaction_energy": 14.6, "barrier": 55.5, "type": "[1,3] hydrogen shift"}, {"product": "O.S=C1C=C(Br)CCN1", "reaction_energy": 14.3, "barrier": 67.8, "type": "loss of water"}]}

{"reactant": "CS/C=N/CN.NC1C/C1=C\\Cl", "reactions_kcal_mol": [{"product": "CS[C@@H](/N=C/N)[C@@H](Cl)[C@@H]1C[C@H]1N", "reaction_energy": -44.8, "barrier": 25.3, "type": "addition"}, {"product": "CS[C@@H](NCN)[C@H](Cl)C1=C[C@H]1N", "reaction_energy": -3.7, "barrier": 46.0, "type": "addition"}]}